Calculated reactions, lowest barriers found (gas phase, electronic energies; reactants and products apart)

reaction, barrier, reaction energy (kJ/mol)
C=CC(P)OC.CCC#CNS >> CCC(=C=NS)CCC(P)OC  101 ± 4  -171 ± 4
C=CC(P)OC.CCC#CNS >> C=C[C@@H](OC)P[C@@H]([C]NS)CC  151 ± 9  -52 ± 4
C=CC(P)OC.CCC#CNS >> CCC#CN(S)[C@@H](C)[C@@H](P)OC  244 ± 4  -95 ± 4
C[BH-](C)/[NH+]=C\CC(F)(F)F >> CB(C)NCCC(F)(F)F  106 ± 3  -164 ± 3
C[BH-](C)/[NH+]=C\CC(F)(F)F >> CB(C)N/C=C/C(F)(F)F.[H][H]  117 ± 3  -28 ± 3
C[BH-](C)/[NH+]=C\CC(F)(F)F >> CBNC(C)CC(F)(F)F  168 ± 3  -131 ± 3
C[BH-](C)/[NH+]=C\CC(F)(F)F >> C.CBN=CCC(F)(F)F  200 ± 3  -18 ± 3
C[BH-](C)/[NH+]=C\CC(F)(F)F >> C.CB/N=C\CC(F)(F)F  203 ± 3  -18 ± 3
C[BH-](C)/[NH+]=C\CC(F)(F)F >> C[BH-](C)/[NH+]=C\C=C(F)F.F  295 ± 3  108 ± 3